Calculated start, saddle point and product (electronic energies, gas phase; machine-learned potential, ±0.6 kcal/mol)

C=CCCC=C=O.[Cl-] → C=CCC/C=C(\[O-])Cl (addition)

Reactant (Å):
C 0.74 -1.29 -1.36
C 0.54 0.07 -0.74
C 0.68 -1.51 -2.64
O 0.63 -1.71 -3.80
C -0.70 0.10 0.16
C -0.81 1.38 0.92
C -0.59 1.47 2.23
H 0.92 -2.12 -0.67
H 1.41 0.28 -0.11
H 0.48 0.84 -1.51
H -0.61 -0.74 0.85
H -1.59 -0.05 -0.47
H -1.04 2.28 0.35
H -0.33 0.59 2.80
H -0.65 2.43 2.74
Cl 1.14 -2.46 1.78

Transition state (Å), 6.0 kcal/mol above it:
C 0.84 -1.47 -0.78
C 0.63 -0.02 -0.41
C 0.68 -1.83 -2.05
O 0.48 -1.73 -3.20
C -0.62 0.20 0.45
C -0.80 1.63 0.85
C -0.77 2.09 2.10
H 1.07 -2.22 -0.05
H 1.50 0.36 0.14
H 0.55 0.59 -1.32
H -0.56 -0.43 1.35
H -1.49 -0.14 -0.12
H -0.92 2.34 0.04
H -0.64 1.41 2.94
H -0.88 3.14 2.32
Cl 1.14 -4.34 -1.69

Product (Å), at 4.7 kcal/mol:
C 0.89 -1.57 -0.67
C 0.69 -0.12 -0.32
C 0.67 -1.97 -1.95
O 0.33 -1.50 -3.01
C -0.60 0.14 0.49
C -0.80 1.59 0.77
C -0.82 2.15 1.98
H 1.20 -2.28 0.07
H 1.53 0.26 0.27
H 0.65 0.47 -1.24
H -0.57 -0.42 1.42
H -1.44 -0.24 -0.10
H -0.90 2.24 -0.10
H -0.72 1.55 2.88
H -0.94 3.22 2.11
Cl 1.03 -3.98 -2.04

Bond lengths, start to saddle to product (Å; atoms in order): C3-Cl16 4.54, 2.58, 2.05


O=C=CCCl.O=[N+]=O → C=CC#[O+].O=[N+]([O-])Cl (halogen transfer)

Reactant (Å):
C -0.78 -0.15 -0.94
C -0.09 1.14 -0.80
C -0.15 -1.22 -1.40
O 0.42 -2.15 -1.79
Cl 0.30 1.55 0.96
H -1.85 -0.25 -0.78
H 0.88 1.17 -1.30
H -0.70 1.98 -1.11
O 0.65 -0.06 3.49
N 0.49 -0.74 2.61
O 0.33 -1.46 1.77

Transition state (Å), 3.1 kcal/mol above it:
C -1.12 -0.16 -0.79
C -0.24 1.00 -0.73
C -0.62 -1.35 -1.12
O -0.18 -2.37 -1.39
Cl 0.16 1.52 1.08
H -2.18 -0.09 -0.63
H 0.75 0.86 -1.15
H -0.69 1.92 -1.06
O 1.08 -0.09 3.20
N 1.14 -0.37 2.09
O 1.40 -1.06 1.22

Product (Å), at -13.0 kcal/mol:
C -1.18 -0.27 -1.21
C -0.44 0.85 -1.19
C -0.54 -1.49 -0.93
O -0.06 -2.48 -0.75
Cl 0.58 1.76 1.95
H -2.24 -0.34 -1.43
H 0.61 0.84 -0.96
H -0.92 1.80 -1.42
O 1.59 -0.21 3.25
N 1.14 0.03 2.19
O 0.96 -0.67 1.22

Changing bonds at start, saddle and product (Å; atoms numbered as listed): C2-Cl5 1.85, 1.92, 3.43; Cl5-N10 2.83, 2.36, 1.83


C/C(=C(/N)F)C1CCO1 → C/C(=C/CCO)C(=N)F

Reactant (Å):
C -2.24 -0.24 0.00
C -0.82 -0.20 -0.47
C -0.37 -1.00 -1.45
N 0.91 -1.20 -1.92
F -1.24 -1.81 -2.08
C 0.05 0.75 0.28
C 0.61 0.30 1.65
C 1.95 0.77 1.10
O 1.40 0.94 -0.23
H -2.29 -0.42 1.08
H -2.75 0.71 -0.18
H -2.81 -1.03 -0.49
H 0.93 -1.31 -2.92
H 1.53 -0.47 -1.60
H -0.45 1.72 0.35
H 0.55 -0.78 1.79
H 0.23 0.81 2.53
H 2.77 0.05 1.11
H 2.30 1.73 1.50

Transition state (Å), 25.5 kcal/mol above it:
C -2.48 0.27 -0.37
C -1.07 -0.22 -0.17
C -0.53 -1.21 -0.98
N 0.74 -1.26 -1.28
F -1.34 -2.07 -1.59
C -0.13 0.53 0.56
C 0.99 -0.02 1.42
C 2.09 0.77 0.73
O 1.44 0.99 -0.51
H -3.09 0.16 0.52
H -2.49 1.32 -0.65
H -2.97 -0.29 -1.17
H 1.05 -2.00 -1.89
H 1.26 -0.22 -1.03
H -0.47 1.52 0.87
H 1.10 -1.09 1.27
H 0.83 0.18 2.48
H 3.04 0.24 0.62
H 2.28 1.73 1.22

Product (Å), at -19.4 kcal/mol:
C -2.50 0.28 -0.38
C -1.09 -0.17 -0.08
C -0.64 -1.38 -0.79
N 0.52 -1.62 -1.21
F -1.65 -2.26 -1.00
C -0.31 0.47 0.79
C 1.09 0.13 1.21
C 2.14 0.97 0.48
O 2.06 0.85 -0.92
H -3.23 -0.46 -0.06
H -2.70 1.22 0.12
H -2.64 0.42 -1.45
H 0.56 -2.53 -1.67
H 1.74 -0.03 -1.13
H -0.73 1.36 1.25
H 1.30 -0.93 1.02
H 1.19 0.30 2.28
H 3.13 0.68 0.85
H 2.00 2.03 0.72

Bond lengths, start to saddle to product (Å; atoms in order): N4-H14 1.01, 1.19, 2.01; C6-O9 1.45, 1.95, 2.94; O9-H14 1.97, 1.33, 0.97